Easiest reactions found, calculated (electronic energies, gas phase; products apart, ions in contact; closed-shell steps only)

{"reactant": "CC(C)(C)CN[O-]", "reactions_kj_mol": [{"product": "CC(C)(C)C[N-]O", "reaction_energy": 44, "barrier": 137, "error": 2, "type": "[1,2] hydrogen shift"}, {"product": "CC(C)(C)C=N.[OH-]", "reaction_energy": -161, "barrier": 139, "error": 2, "type": "loss of hydroxide"}, {"product": "C.C=C(C)CN[O-]", "reaction_energy": 75, "barrier": 221, "error": 2, "type": "loss of methane"}, {"product": "CC(C)(C)CO[NH-]", "reaction_energy": 69, "barrier": 307, "error": 3, "type": "[1,2] shift of a group"}, {"product": "C=C(C)C.N=O.[CH3-]", "reaction_energy": 296, "barrier": 335, "error": 9}]}


{"reactant": "CSC(C)NC(=O)N=C(C)C", "reactions_kj_mol": [{"product": "CSC(C)/N=C(\\[O-])[NH+]=C(C)C", "reaction_energy": 106, "barrier": 181, "error": 3, "type": "[1,3] hydrogen shift"}, {"product": "C/C=N/C(=O)N=C(C)C.CS", "reaction_energy": 123, "barrier": 254, "error": 3, "type": "loss of methanethiol"}, {"product": "CSC1CC(C)(C)NC(=O)N1", "reaction_energy": -67, "barrier": 372, "error": 3}]}


{"reactant": "C=NC/C(=C/O)CCO", "reactions_kj_mol": [{"product": "C#N.C=C(CO)CCO", "reaction_energy": 16, "barrier": 183, "error": 3, "type": "loss of hydrogen cyanide"}, {"product": "C=C/C(=C\\O)CN=C.O", "reaction_energy": 43, "barrier": 266, "error": 3, "type": "loss of water"}, {"product": "CN1CC1(C=O)CCO", "reaction_energy": 21, "barrier": 292, "error": 3}, {"product": "C=NC[C@@H]1CCO[C@@H]1O", "reaction_energy": -62, "barrier": 295, "error": 3}, {"product": "OCC[C@@H]1C=NC[C@@H]1O", "reaction_energy": -82, "barrier": 299, "error": 3}, {"product": "C=NCC(=C)C=O.CO", "reaction_energy": 67, "barrier": 299, "error": 3, "type": "loss of methanol"}, {"product": "C=NC/C(C)=C/O.C=O", "reaction_energy": 82, "barrier": 385, "error": 3, "type": "loss of formaldehyde"}]}


{"reactant": "C[C@]1(F)CC[C@@]1(C)F", "reactions_kj_mol": [{"product": "C=C1CCC1(C)F.F", "reaction_energy": 75, "barrier": 263, "error": 2, "type": "loss of hydrogen fluoride"}, {"product": "CC1=CCC1(C)F.F", "reaction_energy": 72, "barrier": 272, "error": 2, "type": "loss of hydrogen fluoride"}, {"product": "C=C(C)F.C=C(C)F", "reaction_energy": 91, "barrier": 305, "error": 9, "type": "retro-[2+2] cycloaddition"}]}